Computed activation energies (electronic energies, gas phase; closed-shell steps only; from a machine-learned potential)

CC(=O)OCC(C#N)CF
→ C=C(C#N)CF.CC(=O)O: Ea = 1.99 ± 0.03 eV
→ C=C(C#N)COC(C)=O.F: Ea = 2.72 ± 0.03 eV
→ C=C=O.N#CC(CO)CF: Ea = 3.35 ± 0.03 eV
→ CC(=O)OCC(=C=N)CF: Ea = 4.01 ± 0.03 eV

C[Si](C)(C)CC(C#N)CO
→ C=O.C[Si](C)(C)CC=C=N: Ea = 2.32 ± 0.03 eV
→ CC(C#N)CO[Si](C)(C)C: Ea = 2.73 ± 0.03 eV
→ C=C(C#N)C[Si](C)(C)C.O: Ea = 2.89 ± 0.03 eV
→ C[Si](C)(C)CC1COC1=N: Ea = 3.48 ± 0.03 eV
→ C=O.C[Si](C)(C)CCC#N: Ea = 4.09 ± 0.03 eV
→ C[Si]1(C)CC(=N)C(CO)C1: Ea = 4.15 ± 0.03 eV

Cc1ccc(C(C#N)CCN)cc1
→ Cc1ccc(C2CCNC2=N)cc1: Ea = 2.88 ± 0.04 eV
→ C=CC(C#N)c1ccc(C)cc1.N: Ea = 3.12 ± 0.04 eV
→ Cc1ccc(C2(CCN)C=N2)cc1: Ea = 3.70 ± 0.10 eV

CC#CCC(C#N)P(C)C
→ C=C=C(C)N=C=CP(C)C: Ea = 2.23 ± 0.03 eV
→ C/C=C1\CC1(C#N)P(C)C: Ea = 3.81 ± 0.03 eV
→ C#C/C(C)=N\C=C\P(C)C: Ea = 4.25 ± 0.03 eV
→ CC1=CCC(P(C)C)=C=N1: Ea = 4.45 ± 0.09 eV

CCCC(C#N)c1ccc(F)cc1
→ CCCC1(c2ccc(F)cc2)C=N1: Ea = 3.48 ± 0.10 eV
→ N=C1CCCC1c1ccc(F)cc1: Ea = 4.18 ± 0.04 eV

COC(=O)C(C)C#N
→ CO/C(O)=C(/C)C#N: Ea = 2.98 ± 0.02 eV
→ CC(=C=O)C#N.CO: Ea = 3.19 ± 0.02 eV
→ COC(=O)C(C)=C=N: Ea = 3.60 ± 0.02 eV
→ CC=C=NC(=O)OC: Ea = 3.72 ± 0.03 eV
→ CC1C(=N)COC1=O: Ea = 4.31 ± 0.02 eV
→ C=O.CC([C]O)C#N: Ea = 4.73 ± 0.02 eV
→ [C-]#[N+]CCC(=O)OC: Ea = 5.00 ± 0.02 eV